Loss of acetylene: 5 computed examples (electronic energies, gas phase; products apart; closed-shell steps only; ±0.7 kcal/mol)

barrier, reaction energy in kcal/mol
C#C[C@@]1(CC)C[C@H](C)P1 | C#C.CCC1=PC(C)C1 | 96.3 | 24.9
C#C[C@@](C)(O)[C@H]1CN[C@H]1C | C#C.CC(=O)[C@H]1CN[C@H]1C | 75.8 | 10.4
C#CC(Br)(C=C)OC(C)C | C#C.C=C=C(Br)OC(C)C | 70.9 | 40.0
C#CC1(CSC)CCOC1 | C#C.CS/C=C1\CCOC1 | 101.6 | 24.2
C=CN/C(F)=C(\CC)C[SiH3] | C#C.CCC(C[SiH3])C(=N)F | 67.9 | 27.4